[1,3] hydrogen shift, calculated barrier and reaction energy (gas phase, electronic energies; closed-shell steps only; from a machine-learned potential)

(barrier, reaction energy; kcal/mol)
C/C=C(/N)C1CO1 → CCC(=N)C1CO1: 68 ± 1, -1 ± 1
O=C1OC(Cl)C1=O → O=C1OC(Cl)=C1O: 99 ± 1, 22 ± 1
CC=C=C1CCC1Br → C/C=C\C1=C(Br)CC1: 87 ± 1, -14 ± 1
BCC(=O)C1CC1=C → B/C=C(\O)C1CC1=C: 44 ± 1, -1 ± 1
C=C(C)C(=O)/C(=C/S)CC → C=C(C)C(=O)C(C=S)CC: 62 ± 1, 3 ± 1
N=NC1=NC(O)=CC1 → N=NC1=[NH+]C([O-])=CC1: 53 ± 1, 16 ± 2
C=C(S)SN=C=C=N → CC(=S)SN=C=C=N: 50 ± 1, -10 ± 1
C/C(CN=O)=N\C(C)(C)Cl → CC(/C=N/O)=N\C(C)(C)Cl: 57 ± 1, -19 ± 1
C[SiH2][C@@H](F)[C@@](O)(S)N(C)C → C[SiH2][C@@H](F)[C@@](O)([S-])[NH+](C)C: 25 ± 1, 5 ± 1
C=C1OCC(N)[SiH2]1 → C=C1OCC([NH3+])[SiH-]1: 53 ± 1, 41 ± 1